Loss of acetaldehyde, calculated barrier and reaction energy (electronic energies, gas phase; products apart; closed-shell steps only; machine-learned potential)

(barrier, reaction energy; kJ/mol)
- CCOC(Br)C(=C=CO)NN → CC=O.NNC(/C=C\O)=C\Br: 208 ± 3, -50 ± 3
- CC(O)C/C(F)=C\O → C=C(F)CO.CC=O: 206 ± 2, +76 ± 2
- C=CO[SiH2]C → C=[SiH2].CC=O: 274 ± 1, +276 ± 2
- CPCN(C)SC(C)O → CC=O.CPC[NH+](C)[S-]: 70 ± 3, +105 ± 3
- C=C(C)CSC(C)O → C=C(C)CS.CC=O: 215 ± 2, +65 ± 2
- C=COC(N)(Cl)CCC → CC/C=C(/N)Cl.CC=O: 196 ± 3, +46 ± 3
- C[C@@H](O)[C@@H]1CC=C(S)N1C → CC=O.CN1CCC=C1S: 398 ± 3, +79 ± 3